Ring opening, calculated barrier and reaction energy (gas phase, electronic energies; closed-shell steps only; machine-learned potential)

(barrier, reaction energy; kJ/mol)
- S=C=C1C=CNO1 → N=C/C=C(\[O-])C#[S+]: 75 ± 9, -55 ± 2
- CO[C@H]1C(N)=N[C@@H]1C → C/C=N/C(N)=C/OC: 123 ± 2, +1 ± 2
- CCC1=C(OC)C1C → C/C=C(\[C]OC)CC: 125 ± 1, +30 ± 1
- C[C@]1(Cl)N=C2COC[C@H]21 → C/C(Cl)=N/C1=CCOC1: 132 ± 3, -91 ± 3
- CCC1CC(C)=C1Cl → C=C(C)/C(Cl)=C/CC: 150 ± 2, -23 ± 2
- CC1CC2=C1CP(C)O2 → C=C1[C-](/[O+]=P\C)CC1C: 168 ± 3, +152 ± 9
- CC1=NN[C@H]2C[C@@H]1C2=S → CC1=CCC(C#[S+])N[N-]1: 172 ± 9, +114 ± 9
- C=C1N[C@H]2C=N[C@]1(S)S2 → C=C([NH-])C1(S)N=CC=[S+]1: 173 ± 3, +142 ± 9
- CC1=NCC(C)C=N1 → C=N/C(C)=N\C=C/C: 178 ± 2, +90 ± 2
- C=C(N)N1CP1 → C=[PH]=NC(=C)N: 221 ± 9, +55 ± 2